Calculated relative energies of isomers, kJ/mol (gas phase, electronic energies; best shapes found; ±3 kJ/mol)

CN[Si@]1(C)CC[C@H](C)N1 < CN[Si]1(C)CCCCN1 < C=CCC[Si](C)(N)NC < CCCCN/[Si](C)=N/C < C=[Si](NC)NCCCC
0, 2, 50, 177, 197